Calculated reaction path (gas phase, no zero-point energy; ±0.6 kcal/mol)

C=C=C1C[C@H](O)O[C@@H]1N → C=C=C(C=N)CC(O)O

Reactant (Å):
C 2.044 1.730 1.573
C 1.076 1.173 0.893
C 0.112 0.620 0.212
C -1.313 0.406 0.653
C -1.716 -0.757 -0.236
O -1.310 -1.945 0.409
O -1.030 -0.560 -1.444
C 0.275 0.005 -1.168
N 1.362 -0.919 -1.210
H 2.242 2.791 1.496
H 2.677 1.141 2.223
H -1.930 1.272 0.415
H -1.405 0.172 1.709
H -2.776 -0.795 -0.480
H -1.496 -2.672 -0.190
H 0.430 0.754 -1.943
H 1.415 -1.363 -2.116
H 1.242 -1.633 -0.504

Transition state (Å), 48.1 kcal/mol above it:
C 1.059 2.921 0.655
C 0.762 1.664 0.477
C 0.471 0.388 0.295
C -0.635 -0.346 0.977
C -1.620 -0.702 -0.165
O -2.458 -1.736 0.373
O -0.940 -1.097 -1.250
C 1.243 -0.281 -0.728
N 1.474 -1.568 -0.788
H 0.530 3.694 0.115
H 1.829 3.218 1.354
H -1.082 0.253 1.767
H -0.274 -1.284 1.408
H -2.258 0.181 -0.359
H -2.782 -2.193 -0.408
H 1.869 0.350 -1.349
H 2.054 -1.908 -1.536
H 0.656 -2.132 -0.550

Product (Å), at 3.7 kcal/mol:
C 0.707 2.983 0.534
C 0.669 1.688 0.373
C 0.642 0.383 0.208
C -0.378 -0.499 0.877
C -1.565 -0.841 -0.009
O -2.353 -1.728 0.752
O -1.210 -1.395 -1.237
C 1.666 -0.222 -0.654
N 1.633 -1.467 -0.939
H 0.158 3.640 -0.127
H 1.284 3.428 1.333
H -0.757 -0.014 1.774
H 0.095 -1.437 1.171
H -2.139 0.060 -0.243
H -3.050 -2.046 0.172
H 2.438 0.455 -1.019
H 2.414 -1.722 -1.538
H -0.357 -1.843 -1.138

Changing bonds at start, saddle and product (Å; atoms numbered as listed): O7-C8 1.45, 2.39, 3.16; N9-H18 1.01, 1.02, 2.04; O7-H18 2.68, 2.03, 0.97


CCSC#CC(C)Cl → C=C.CC(Cl)C=C=S (loss of ethylene)

Reactant (Å):
C -1.530 2.444 -0.119
C -2.360 1.327 0.479
S -1.504 0.414 1.799
C -0.211 -0.212 0.922
C 0.727 -0.656 0.298
C 1.853 -1.232 -0.420
C 2.212 -2.619 0.082
Cl 1.453 -1.314 -2.179
H -2.105 2.972 -0.879
H -1.228 3.156 0.647
H -0.635 2.042 -0.590
H -3.254 1.710 0.973
H -2.672 0.607 -0.274
H 2.714 -0.569 -0.369
H 2.486 -2.560 1.134
H 3.050 -3.016 -0.487
H 1.359 -3.284 -0.024

Transition state (Å), 41.0 kcal/mol above it:
C -1.210 1.772 -0.272
C -2.296 1.519 0.574
S -1.989 -0.497 1.805
C -0.592 -0.796 1.088
C 0.292 -0.399 0.267
C 1.545 -0.706 -0.432
C 2.118 -2.049 -0.024
Cl 1.252 -0.693 -2.222
H -1.344 1.617 -1.334
H -0.528 2.568 0.005
H -0.333 0.716 -0.073
H -2.389 2.071 1.497
H -3.207 1.121 0.159
H 2.273 0.089 -0.287
H 2.328 -2.040 1.044
H 3.036 -2.246 -0.572
H 1.399 -2.836 -0.235

Product (Å), at 10.8 kcal/mol:
C -1.619 2.739 -0.587
C -2.329 2.099 0.339
S -1.457 -1.404 1.949
C -0.402 -0.802 0.975
C 0.491 -0.294 0.159
C 1.667 -1.066 -0.351
C 1.837 -2.434 0.270
Cl 1.512 -1.244 -2.149
H -1.571 2.381 -1.607
H -1.068 3.638 -0.352
H 0.347 0.727 -0.168
H -2.377 2.453 1.358
H -2.880 1.198 0.102
H 2.567 -0.470 -0.228
H 1.983 -2.331 1.346
H 2.700 -2.936 -0.159
H 0.955 -3.046 0.092

Changing bonds at start, saddle and product (Å; atoms numbered as listed): C1-H11 1.09, 1.39, 2.84; C2-S3 1.82, 2.38, 3.95; C5-H11 3.15, 1.32, 1.08


CC(F)(CN)OO → C=N.CC(=O)F.O

Reactant (Å):
C -1.214 -0.892 0.803
C -0.181 -0.542 -0.237
F 0.227 -1.716 -0.865
C 1.079 0.127 0.302
N 0.910 1.486 0.772
O -0.869 0.230 -1.173
O 0.069 0.712 -2.164
H -1.526 -0.002 1.342
H -2.082 -1.338 0.323
H -0.782 -1.606 1.500
H 1.826 0.116 -0.488
H 1.454 -0.496 1.114
H 0.542 2.063 0.027
H 0.255 1.532 1.541
H 0.043 -0.016 -2.797

Transition state (Å), 34.0 kcal/mol above it:
C -1.227 -1.135 0.807
C -0.334 -0.818 -0.379
F 0.342 -1.983 -0.760
C 1.089 0.082 0.351
N 0.785 1.368 0.644
O -0.767 -0.108 -1.300
O 0.497 1.553 -1.950
H -1.593 -0.204 1.234
H -2.076 -1.715 0.450
H -0.691 -1.711 1.555
H 1.700 -0.026 -0.537
H 1.342 -0.549 1.196
H 0.568 1.936 -0.172
H 0.282 1.560 1.493
H -0.166 1.411 -2.635

Product (Å), at -50.3 kcal/mol:
C -2.115 -0.750 0.362
C -1.287 -0.633 -0.868
F -0.410 -1.657 -0.957
C 2.065 -0.190 0.835
N 1.064 0.536 1.137
O -1.322 0.191 -1.716
O 1.235 1.819 -1.551
H -2.792 0.093 0.427
H -2.672 -1.684 0.330
H -1.455 -0.777 1.226
H 2.298 -0.336 -0.213
H 2.710 -0.665 1.573
H 0.951 1.630 -0.648
H 0.961 0.612 2.146
H 0.520 1.470 -2.086

Changing bonds at start, saddle and product (Å; atoms numbered as listed): C2-C4 1.53, 1.84, 3.79; N5-H13 1.01, 1.02, 2.10; O6-O7 1.45, 2.19, 3.04; O7-H13 2.62, 1.82, 0.96